Computed reactant, transition state and product (gas phase, electronic energies; ±0.6 kcal/mol)

CO/C=C(\C)SCO → C=O.COCC(C)=S (loss of formaldehyde)

Start (Å)
C 0.32 -2.45 1.78
O 0.66 -1.11 1.45
C 0.44 -0.79 0.15
C 0.61 0.46 -0.31
C 1.01 1.61 0.55
S 0.41 0.69 -2.05
C -1.22 1.48 -2.03
O -2.25 0.65 -1.56
H 0.60 -2.59 2.82
H -0.75 -2.62 1.66
H 0.87 -3.15 1.15
H 0.16 -1.60 -0.51
H 0.32 2.45 0.43
H 1.03 1.32 1.60
H 2.00 1.97 0.26
H -1.16 2.40 -1.44
H -1.45 1.73 -3.06
H -1.97 0.30 -0.71

Saddle point (Å), 38 kcal/mol above the start
C -0.51 -2.04 1.62
O 0.34 -0.94 1.34
C 0.36 -0.62 -0.00
C 1.00 0.57 -0.37
C 1.38 1.56 0.68
S 0.97 0.98 -2.00
C -1.32 1.11 -1.99
O -1.79 0.33 -1.10
H -0.44 -2.23 2.68
H -1.54 -1.81 1.34
H -0.18 -2.93 1.07
H 0.45 -1.47 -0.69
H 0.48 2.07 1.02
H 1.82 1.06 1.54
H 2.06 2.30 0.28
H -1.30 2.18 -1.79
H -1.38 0.82 -3.04
H -0.79 -0.18 -0.40

Product (Å), 16 kcal/mol from the start
C -0.33 -2.06 1.74
O 0.47 -0.96 1.35
C 0.29 -0.66 -0.01
C 1.05 0.58 -0.38
C 1.46 1.47 0.74
S 1.35 0.92 -1.95
C -1.89 1.36 -2.28
O -2.42 0.74 -1.39
H -0.17 -2.21 2.80
H -1.39 -1.85 1.55
H -0.05 -2.97 1.20
H 0.61 -1.49 -0.65
H 0.57 1.76 1.32
H 2.10 0.93 1.43
H 1.96 2.36 0.36
H -1.54 2.40 -2.13
H -1.72 0.92 -3.27
H -0.77 -0.47 -0.23

Bond lengths, start to saddle to product (Å; atoms in order): S6–C7 1.81, 2.29, 3.28; O8–H18 0.96, 1.32, 2.36; C3–H18 2.78, 1.29, 1.10